Computed reactions and their energies (gas phase, no zero-point energy; reactants and products apart; ±0.7 kcal/mol)

[N-]=[N+]=NC[SH:1].[O+](=[CH2:2])[O-:3] → [N-]=[N+]=NC[S:1][CH2:2]O[OH:3] (addition): broken S1–H4; formed S1–C2, H4–O3; reaction energy -50 kcal/mol

[N-]=[N+]=[N:2][CH2:1][SH:3].[O+](=[CH2:4])[O-:5] → [CH2:1]=[S:3].[N-]=[N+]=[N:2][CH2:4]O[OH:5] (exchange): broken C1–N2, S3–H6; formed N2–C4, H6–O5; reaction energy -28 kcal/mol

SCN=[N+:1]=[N-:2].[O+](=[CH2:3])[O-:4] → SC/N=[N+:1]1/[N-:2][CH2:3]O[O:4]1 ([3+2] cycloaddition): formed N1–O4, N2–C3; reaction energy -10 kcal/mol

C=[O+:2][O-:3].[N-]=[N+]=N[CH2:1]S → C=[O:2].[N-]=[N+]=N[CH:1](S)[OH:3] (exchange): broken C1–H4, O2–O3; formed C1–O3, H4–O3; reaction energy -92 kcal/mol

C=[O+:2][O-:3].[N-]=[N+]=NC[SH:1] → C=[O:2].[N-]=[N+]=NC[SH:1]=[O:3] (substitution at oxygen): broken O2–O3; formed S1–O3; reaction energy -68 kcal/mol

C[N:1]=[N+]=[N-:2].Nc1ccc[cH:3][cH:4]1 → C[N:1]1N=[N:2][C@H:4]2C(N)=CC=C[C@@H:3]12 ([3+2] cycloaddition): formed N1–C3, N2–C4; reaction energy 2 kcal/mol

C[N:1]=[N+]=[N-:2].Nc1cc[cH:4][cH:3]c1 → C[N:1]1N=[N:2][C@H:4]2C=CC(N)=C[C@@H:3]12 ([3+2] cycloaddition): formed N1–C3, N2–C4; reaction energy 5 kcal/mol

C[N:1]=[N+]=[N-:2].Nc1cc[cH:3][cH:4]c1 → C[N:1]1N=[N:2][C@H:4]2C=C(N)C=C[C@@H:3]12 (cycloaddition): formed N1–C3, N2–C4; reaction energy 5 kcal/mol

C[N:1]=[N+]=[N-:2].N[c:3]1cccc[cH:4]1 → C[N:1]1N=[N:2][C@@H:4]2C=CC=C[C@:3]12N ([3+2] cycloaddition): formed N1–C3, N2–C4; reaction energy 7 kcal/mol

Nc1ccc[cH:3]c1.[N-]=[N+]=[N:2][CH3:1] → Nc1ccc[c:3]([CH3:1])c1.[N-]=[N+]=[NH:2] (exchange): broken C1–N2, C3–H4; formed C1–C3, N2–H4; reaction energy -9 kcal/mol